Computed reactant, transition state and product (gas phase, no zero-point energy; machine-learned potential, ±0.03 eV)

COCC1=CC1.[N-]=[N+]=[N-] → COC[C@@]12C[C@@H]1N=N[N-]2 ([3+2] cycloaddition)

17
reactant, positions in Å
C 0.238 0.185 -2.084
C 0.384 0.254 -0.799
C 0.049 1.552 -1.474
C 0.413 -0.422 0.506
O 1.464 0.111 1.314
C 1.373 -0.388 2.620
H 0.014 -0.407 -2.951
H -0.963 1.938 -1.384
H 0.823 2.307 -1.593
H -0.561 -0.270 0.980
H 0.562 -1.500 0.373
H 0.425 -0.103 3.090
H 1.446 -1.482 2.641
H 2.197 0.033 3.192
N -2.654 -0.650 -2.686
N -2.666 -0.515 -1.510
N -2.659 -0.375 -0.333

17
transition state, 0.72 eV above the reactant
C -0.147 0.083 -1.916
C -0.425 0.172 -0.595
C -0.386 1.459 -1.349
C 0.008 -0.322 0.716
O 1.365 0.060 1.009
C 1.732 -0.378 2.284
H 0.584 -0.339 -2.579
H -1.327 1.954 -1.594
H 0.454 2.142 -1.212
H -0.637 0.074 1.510
H -0.064 -1.416 0.742
H 1.089 0.054 3.061
H 1.672 -1.472 2.369
H 2.760 -0.067 2.463
N -1.875 -0.600 -2.764
N -2.472 -0.652 -1.718
N -2.447 -0.485 -0.527

17
product, -1.28 eV relative to the reactant
C -0.345 -0.010 -1.892
C -0.852 0.059 -0.466
C -0.503 1.329 -1.191
C -0.160 -0.357 0.793
O 1.189 0.093 0.812
C 1.825 -0.287 1.998
H 0.646 -0.316 -2.204
H -1.322 1.965 -1.503
H 0.417 1.817 -0.896
H -0.692 0.056 1.662
H -0.183 -1.451 0.876
H 1.306 0.116 2.877
H 1.868 -1.378 2.101
H 2.839 0.106 1.973
N -1.463 -0.483 -2.655
N -2.471 -0.615 -1.828
N -2.218 -0.375 -0.556

Bond lengths, start to saddle to product (Å; atoms in order): C1-N15 3.07, 2.04, 1.43; C2-N17 3.14, 2.13, 1.44